Calculated reactions, lowest barriers found (gas phase, no zero-point energy; products apart; closed-shell steps only)

CCC(C)(CC)N(S)CO
* C=O.CCC(C)(CC)NS, energy change +16.1 ± 0.7 kcal/mol, barrier 42.9 ± 0.7 kcal/mol  (loss of formaldehyde)
* C/C=C(\C)CC.OCNS, energy change +16.0 ± 0.7 kcal/mol, barrier 71.9 ± 0.7 kcal/mol

* * *

CN(CO)C1=C(F)C(O)=CC1
* CN(CO)C1C=CC(O)=C1F, energy change +9.8 ± 0.8 kcal/mol, barrier 38.1 ± 0.8 kcal/mol  ([1,5] hydrogen shift)
* C/N=C1\CC=C(O)C1F.C=O, energy change +17.7 ± 0.8 kcal/mol, barrier 38.7 ± 0.8 kcal/mol  (loss of formaldehyde)
* CN(CO)C1=CCC(O)=C1F, energy change +1.2 ± 0.8 kcal/mol, barrier 38.8 ± 0.8 kcal/mol  ([1,5] hydrogen shift)
* C/N=C1/CC=C(O)C1F.C=O, energy change +17.2 ± 0.8 kcal/mol, barrier 51.7 ± 0.8 kcal/mol  (loss of formaldehyde)
* CC1(F)C(O)=CC/C1=N/CO, energy change -9.3 ± 0.8 kcal/mol, barrier 69.0 ± 2.1 kcal/mol  ([1,3] shift of a group)
* OCN1CC12CCC(O)=C2F, energy change +10.8 ± 0.8 kcal/mol, barrier 78.8 ± 0.8 kcal/mol
* CN1CO[C@@]2(F)C(O)=CC[C@H]12, energy change +6.6 ± 0.8 kcal/mol, barrier 82.0 ± 0.8 kcal/mol

* * *

C#CS[C@@H](F)[C@H](C=N)CC
* C=C=S.CC/C(C=N)=C/F, energy change +5.7 ± 0.7 kcal/mol, barrier 40.4 ± 0.7 kcal/mol

* * *

CC(S)C(C)(C)/C=N/O
* C[C@@H]1S[C@@H](NO)C1(C)C, energy change +6.4 ± 0.6 kcal/mol, barrier 44.0 ± 0.6 kcal/mol
* C[C@@H]1S[C@H](NO)C1(C)C, energy change +6.1 ± 0.6 kcal/mol, barrier 47.2 ± 0.6 kcal/mol
* CC(S)C(C)(C)C#N.O, energy change -32.9 ± 0.6 kcal/mol, barrier 60.5 ± 0.7 kcal/mol  (loss of water)
* CC(C)/C=N/O.CC=S, energy change +22.4 ± 0.6 kcal/mol, barrier 76.5 ± 0.6 kcal/mol
* CC(S)C(C)(C)CN=O, energy change +16.0 ± 0.6 kcal/mol, barrier 77.5 ± 0.6 kcal/mol  ([1,3] hydrogen shift)

* * *

C=C(C)C1(S)CC1(C)C
* C=C(C)CC(S)=C(C)C, energy change -7.7 ± 0.6 kcal/mol, barrier 38.0 ± 0.7 kcal/mol
* C=C(C)C(=S)CC(C)C, energy change -11.0 ± 0.6 kcal/mol, barrier 53.5 ± 0.6 kcal/mol
* C=C(C)C(=S)C(C)(C)C, energy change -7.1 ± 0.6 kcal/mol, barrier 57.8 ± 0.6 kcal/mol
* C=CC.CC1(C)CC1=S, energy change +32.8 ± 0.6 kcal/mol, barrier 86.2 ± 0.6 kcal/mol  (loss of propene)
* CC1(C)C[C@@]2(C)C[C@@]12S, energy change +1.9 ± 0.6 kcal/mol, barrier 99.2 ± 0.6 kcal/mol

* * *

C=CC/C(=C/CCl)C(N)=S
* C=CCC(/C=C/Cl)=C(\N)S, energy change +14.3 ± 0.7 kcal/mol, barrier 36.5 ± 0.7 kcal/mol  ([1,5] hydrogen shift)
* C[C@@H]1C[C@@]1(/C=C/Cl)C(N)=S, energy change +3.9 ± 0.7 kcal/mol, barrier 52.4 ± 0.7 kcal/mol
* NC1=C2C[C@@H](CS1)[C@H]2CCl, energy change +38.3 ± 0.8 kcal/mol, barrier 65.0 ± 0.7 kcal/mol
* C#C.C=C(CCCl)C(N)=S, energy change +37.9 ± 0.7 kcal/mol, barrier 70.3 ± 0.7 kcal/mol  (loss of acetylene)

* * *

CN[C@@H](C)[C@@H](F)Br
* Br.CN/C(C)=C\F, energy change +16.8 ± 0.5 kcal/mol, barrier 57.6 ± 0.6 kcal/mol  (loss of hydrogen bromide)
* C[NH2+]C(C)[C-](F)Br, energy change +56.6 ± 0.5 kcal/mol, barrier 61.3 ± 0.5 kcal/mol  ([1,3] hydrogen shift)
* C=CC(F)Br.CN, energy change +22.4 ± 0.5 kcal/mol, barrier 68.1 ± 0.5 kcal/mol  (loss of methylamine)
* CN/C(C)=C/Br.F, energy change +7.9 ± 0.5 kcal/mol, barrier 68.8 ± 0.5 kcal/mol  (loss of hydrogen fluoride)

* * *

C=NC1(C)C[NH2+][B-]1(C)CCl
* C=[NH+]C1(C)CN[B-]1(C)CCl, energy change +22.3 ± 0.7 kcal/mol, barrier 28.4 ± 0.7 kcal/mol  ([1,4] hydrogen shift)
* CC1=NC[B-](C)(CCl)[NH2+]C1, energy change -16.3 ± 0.7 kcal/mol, barrier 69.5 ± 0.7 kcal/mol  ([1,3] shift of a group)
* C=NC(=C)[B-](C)(CCl)[NH2+]C, energy change -1.4 ± 0.7 kcal/mol, barrier 73.6 ± 0.7 kcal/mol
* C=NC(C)CNB(C)CCl, energy change -24.3 ± 0.7 kcal/mol, barrier 77.0 ± 0.7 kcal/mol